Calculated reaction path (gas phase, electronic energies; machine-learned potential, ±0.03 eV)

CO[C@@]1(O)CC[C@@](C)(N)C1 → CC1(N)CCC(=O)C1.CO (loss of methanol)

Start (Å)
C 1.398 2.120 1.875
O 1.413 0.707 1.772
C 0.997 0.215 0.529
O 1.878 0.639 -0.497
C 0.929 -1.302 0.595
C 0.108 -1.642 -0.640
C -1.013 -0.586 -0.647
C -1.462 -0.248 -2.063
N -2.105 -1.108 0.187
C -0.407 0.638 0.082
H 1.971 2.583 1.071
H 1.849 2.364 2.831
H 0.378 2.507 1.854
H 2.739 0.256 -0.301
H 0.394 -1.587 1.500
H 1.923 -1.749 0.617
H -0.302 -2.650 -0.623
H 0.719 -1.535 -1.537
H -2.281 0.474 -2.047
H -1.811 -1.145 -2.577
H -0.640 0.179 -2.638
H -2.830 -0.405 0.281
H -2.536 -1.900 -0.277
H -0.354 1.518 -0.558
H -1.004 0.871 0.963

Saddle point (Å), 1.99 eV above the start
C 1.216 1.974 2.127
O 1.771 0.746 1.661
C 1.142 0.087 0.246
O 2.202 0.451 -0.448
C 0.911 -1.386 0.506
C 0.029 -1.713 -0.696
C -0.971 -0.538 -0.770
C -1.390 -0.246 -2.204
N -2.104 -0.872 0.103
C -0.219 0.661 -0.135
H 1.062 2.668 1.300
H 1.910 2.403 2.844
H 0.269 1.769 2.621
H 2.495 0.867 0.768
H 0.348 -1.526 1.429
H 1.848 -1.933 0.546
H -0.489 -2.667 -0.609
H 0.640 -1.731 -1.599
H -2.111 0.573 -2.236
H -1.856 -1.127 -2.649
H -0.528 0.030 -2.811
H -2.763 -0.102 0.119
H -2.605 -1.666 -0.281
H -0.083 1.492 -0.824
H -0.770 1.000 0.742

Product (Å), 0.08 eV from the start
C 1.437 0.638 4.012
O 2.150 -0.025 2.988
C 0.845 0.592 -0.102
O 1.474 1.363 0.586
C 0.743 -0.908 0.108
C -0.092 -1.398 -1.074
C -0.949 -0.187 -1.483
C -1.517 -0.316 -2.887
N -1.972 -0.015 -0.448
C 0.033 0.972 -1.323
H 0.402 0.840 3.724
H 1.908 1.583 4.294
H 1.430 -0.016 4.882
H 2.082 0.516 2.192
H 0.253 -1.075 1.067
H 1.737 -1.346 0.173
H -0.714 -2.262 -0.835
H 0.551 -1.675 -1.911
H -2.101 0.567 -3.151
H -2.173 -1.186 -2.953
H -0.724 -0.431 -3.625
H -2.521 0.817 -0.633
H -2.613 -0.798 -0.457
H 0.716 1.010 -2.177
H -0.431 1.951 -1.211

Bond lengths, start to saddle to product (Å; atoms in order): O2–C3 1.40, 1.68, 3.41; O4–H14 0.96, 1.32, 1.91; O2–H14 2.50, 1.16, 0.97